[1,3] shift of a group: 6 computed examples (electronic energies, gas phase; closed-shell steps only)

(barrier, reaction energy; kcal/mol)
CC(C)(Br)/C(S)=C/[SiH3]>>CC(C)=C(S)C([SiH3])Br  43.6 ± 2.1  1.6 ± 0.6
C[C@@H]1C=C=N[C@H](Cl)SC1>>C[C@H]1CS[C@@H](Cl)[C@@H]1C#N  33.8 ± 2.1  -43.4 ± 0.6
C=C/N=C(\Br)SSN=O>>C=CN(SN=O)C(=S)Br  39.5 ± 0.8  11.6 ± 0.6
ClC(OC1=CCNO1)P1CN1>>O=C(O[C@@H](Cl)P1CN1)[C@@H]1CN1  33.1 ± 2.2  -41.4 ± 0.8
COC(C)/C(O)=C(/C)F>>C/C=C(/O)C(C)(F)OC  70.2 ± 0.6  -5.7 ± 0.6
O=C1OCC[SiH2]C1N=S>>O=C1/C=N/S[SiH2]CCO1  26.6 ± 2.1  -14.2 ± 2.1